Computed reactions, easiest found (electronic energies, gas phase; products apart; closed-shell steps only; ±0.6 kcal/mol)

CCC(=O)C(N)CC
1. C=C.CC/C(O)=C\N; ΔE 39.5 kcal/mol; activation energy 61.3 kcal/mol
2. CC/C(N)=C(\O)CC; ΔE 11.4 kcal/mol; activation energy 71.7 kcal/mol
3. C/C=C(\O)C(N)CC; ΔE 7.3 kcal/mol; activation energy 73.3 kcal/mol
4. CC.CCC=N.[C-]#[O+]; ΔE 24.0 kcal/mol; activation energy 85.2 kcal/mol
5. CCC=N.CCC=O; ΔE 24.0 kcal/mol; activation energy 92.1 kcal/mol
6. CC.CCC(=O)C=N; ΔE 19.7 kcal/mol; activation energy 107.8 kcal/mol